Computed reactions, easiest found (electronic energies, gas phase; reactants and products apart; closed-shell steps only; from a machine-learned potential, ±0.6 kcal/mol)

C=C=NC#CCl.CC1(N=O)C=C1
* C=C1N=C=C(Cl)[C@@H]2[C@H]1[C@@]2(C)N=O, barrier 16 kcal/mol, ΔE -64 kcal/mol  ([4+2] cycloaddition)
* O=NC1(CC2CN2C#CCl)C=C1, barrier 58 kcal/mol, ΔE -16 kcal/mol


C#CCC[C]O
* C#C[C@@H]1C[C@@H]1O, barrier 22 kcal/mol, ΔE -37 kcal/mol
* C=C1CC[C]O1, barrier 50 kcal/mol, ΔE -30 kcal/mol
* C#CCC.[C-]#[O+], barrier 62 kcal/mol, ΔE -56 kcal/mol  (loss of carbon monoxide)


N=C1CC(O)C1.O[C@@]12C=C1[C@H]2Cl
* N=C1C[C@H](O)[C@@H]1[C@H]1C=C(O)[C@@H]1Cl, barrier 8 kcal/mol, ΔE -74 kcal/mol
* N[C@]1([C@@H]2C3=C(Cl)[C@@]32O)C[C@H](O)C1, barrier 20 kcal/mol, ΔE -25 kcal/mol  (addition)
* O[C@]12C(Cl)=C1[C@H]2N[C@H]1C[C@H](O)C1, barrier 24 kcal/mol, ΔE -15 kcal/mol  (addition)
* N=C1CC(O[C@@H]2[C@@H]3[C@@H](Cl)[C@@]32O)C1, barrier 55 kcal/mol, ΔE -41 kcal/mol  (addition)


C[C@@]1([C@@H](N)O)C=C1N
* CC1=C(N)C1.NC=O, barrier 32 kcal/mol, ΔE 3 kcal/mol
* CC1=C(N)C1.N=CO, barrier 41 kcal/mol, ΔE 14 kcal/mol
* CC1(C=O)C=C1N.N, barrier 42 kcal/mol, ΔE 8 kcal/mol  (loss of ammonia)
* CC1(C=N)C=C1N.O, barrier 56 kcal/mol, ΔE 12 kcal/mol  (loss of water)


CO.O=CC1C=CCC1
* CO[C@@H](O)[C@@H]1C=CCC1, barrier 31 kcal/mol, ΔE -15 kcal/mol  (addition)
* CO[C@@H]1CC[C@@H](C=O)C1, barrier 51 kcal/mol, ΔE -17 kcal/mol  (addition)
* CO[C@@H]1CCC[C@H]1C=O, barrier 54 kcal/mol, ΔE -16 kcal/mol  (addition)
* C1=CCCC1.COC=O, barrier 65 kcal/mol, ΔE -13 kcal/mol
* C[C@@H]1CC[C@@H](C=O)[C@@H]1O, barrier 82 kcal/mol, ΔE -27 kcal/mol


Fc1ccc(C2C=CCC2)cc1.NO
* NO[C@@H]1CCC[C@H]1c1ccc(F)cc1, barrier 53 kcal/mol, ΔE -16 kcal/mol  (addition)
* ON[C@@H]1CCC[C@H]1c1ccc(F)cc1, barrier 55 kcal/mol, ΔE -20 kcal/mol  (addition)
* ON[C@@H]1CC[C@H](c2ccc(F)cc2)C1, barrier 74 kcal/mol, ΔE -19 kcal/mol  (addition)